Calculated reaction energies (electronic energies, gas phase; reactants and products apart; closed-shell steps only; machine-learned potential)

C#CC(=N)OC.C=C/N=C/Cl

| product | reaction energy (kcal/mol) | kind |
|---|---|---|
| C=CN1C=C=C(OC)NC1Cl | -12.7 ± 0.8 | [4+2] cycloaddition |
| C#C/C(=N\C=N\C=C)OC.Cl | -6.2 ± 0.8 |  |
| COC([NH-])=C=CCC=[N+]=CCl | 20.0 ± 2.1 | addition |
| C=C=NC(Cl)/C=C/C(=N)OC | -32.6 ± 0.8 | addition |
| C=C=NC(Cl)C(=C)C(=N)OC | -31.3 ± 0.8 | addition |
| C#C/C(=N\CC/N=C/Cl)OC | -17.5 ± 0.8 | addition |

CC#CCC(C)CN

| product | reaction energy (kcal/mol) | kind |
|---|---|---|
| C/C=C/N.C=C=CC | 22.9 ± 0.6 |  |
| C=C=CC.C=CCN | 29.1 ± 0.6 |  |
| C/C=C1/CC(C)CN1 | -26.3 ± 0.6 |  |